Lowest calculated barriers found (gas phase, no zero-point energy; products apart)

# COCC1(C)C=CC1

| product | reaction energy (kcal/mol) | barrier (kcal/mol) |
|---|---|---|
| C=C/C=C(/C)COC | -10 ± 1 | 35 ± 1 |
| C=C/C=C(\C)COC | -11 ± 1 | 38 ± 1 |
| COC1(C)CC=CC1 | -26 ± 1 | 87 ± 1 |
| C[C@@]12CC[C@@H]1COC2 | -25 ± 1 | 92 ± 1 |
| C.COCC1=CC=C1 | 56 ± 1 | 99 ± 2 |

# C=C/C=N/N(C)C

| product | reaction energy (kcal/mol) | barrier (kcal/mol) |
|---|---|---|
| CN(C)N1C=CC1 | 27 ± 1 | 48 ± 1 |
| C=C=CNN(C)C | 26 ± 1 | 75 ± 1 |
| C/C=C\N1CN1C | 17 ± 1 | 87 ± 1 |